Lowest calculated barriers found (gas phase, no zero-point energy; products apart; machine-learned potential)

C/C=N/C(C)(N)C(=O)F

| product | barrier (eV) | reaction energy (eV) | kind |
|---|---|---|---|
| CC1=N[C@H](C)O[C@]1(N)F | 2.10 ± 0.03 | -0.30 ± 0.03 |  |
| C/C=N/C(=[NH2+])C(C)([O-])F | 2.18 ± 0.03 | 1.11 ± 0.03 | [1,2] shift of a group |
| C/C(N)=C(\O)F.CC#N | 2.21 ± 0.03 | 0.97 ± 0.03 |  |
| CC(=N)C(=O)F.CC=N | 2.49 ± 0.03 | 0.76 ± 0.03 |  |
| C=C/N=C(\C)C(=O)F.N | 3.11 ± 0.03 | 0.82 ± 0.03 | loss of ammonia |
| C/C=N/[C@]1(C)N[C@]1(O)F | 3.11 ± 0.03 | 1.22 ± 0.03 |  |

OCC1C=CCO1

| product | barrier (eV) | reaction energy (eV) | kind |
|---|---|---|---|
| C1=COCC1.C=O | 2.25 ± 0.01 | 0.86 ± 0.01 | loss of formaldehyde |
| C=CCC(=O)CO | 2.84 ± 0.09 | -0.23 ± 0.01 |  |
| O=CC/C=C\CO | 2.93 ± 0.01 | 0.03 ± 0.01 |  |
| O/C=C/C=C\CO | 3.10 ± 0.01 | 0.24 ± 0.01 |  |
| C1C[C@H]2OC[C@H]2O1 | 3.20 ± 0.01 | 0.32 ± 0.01 |  |
| C=C1C=CCO1.O | 3.26 ± 0.01 | 0.17 ± 0.01 | loss of water |
| C1O[C@H]2CO[C@@H]1C2 | 3.47 ± 0.01 | -0.11 ± 0.01 |  |
| C1=CCOC1.C=O | 4.24 ± 0.01 | 1.01 ± 0.01 | loss of formaldehyde |

CCCN=C=C(Br)CO

| product | barrier (eV) | reaction energy (eV) | kind |
|---|---|---|---|
| C=CC.N#CC(Br)CO | 1.69 ± 0.03 | -0.22 ± 0.03 | loss of propene |
| C=O.CCCNC#CBr | 2.17 ± 0.03 | 1.70 ± 0.03 | loss of formaldehyde |
| C=C.C=N/C=C(\Br)CO | 2.34 ± 0.03 | 0.83 ± 0.03 | loss of ethylene |
| Br.CC/C=N\C#CCO | 2.46 ± 0.03 | 1.07 ± 0.03 | loss of hydrogen bromide |
| CCC/N=C1\OCC1Br | 2.64 ± 0.03 | -0.50 ± 0.03 |  |

O=CC1(Cl)CC1=S

| product | barrier (eV) | reaction energy (eV) | kind |
|---|---|---|---|
| S=C1CC(Cl)=CO1 | 1.03 ± 0.02 | -1.25 ± 0.02 | [1,3] shift of a group |
| O=C/C(Cl)=C1\CS1 | 1.05 ± 0.09 | -0.60 ± 0.02 | [1,3] shift of a group |
| C=C1SC1(Cl)C=O | 1.18 ± 0.09 | -0.31 ± 0.02 | [1,3] shift of a group |
| O/C=C(/Cl)C=C=S | 1.34 ± 0.02 | -0.42 ± 0.02 |  |
| C=C(C=O)C(=S)Cl | 1.55 ± 0.02 | -0.94 ± 0.02 |  |
| O=C=C(Cl)CC=S | 1.61 ± 0.02 | -0.38 ± 0.02 |  |